Lowest calculated barriers found (gas phase, no zero-point energy; relative to separate molecules; products apart, ions in contact; closed-shell steps only; from a machine-learned potential)

Start: NC1CCC1.O=C1NCN1O

| product | barrier (eV) | reaction energy (eV) |
|---|---|---|
| NC1CCC1.OC1=NCN1O | 1.13 ± 0.03 | +0.79 ± 0.03 |

* * *

Start: CC(C(=O)[O-])c1ccc(F)cc1

| product | barrier (eV) | reaction energy (eV) |
|---|---|---|
| C/C(=C(/[O-])O)c1ccc(F)cc1 | 2.14 ± 0.04 | +0.52 ± 0.04 |
| CC(C(=O)O)c1c[c-]c(F)cc1 | 3.47 ± 0.04 | +1.77 ± 0.04 |
| CO/C([O-])=C/c1ccc(F)cc1 | 3.86 ± 0.04 | +1.03 ± 0.04 |

* * *

Start: CCCC(C(=O)[O-])c1ccccc1

| product | barrier (eV) | reaction energy (eV) |
|---|---|---|
| CCC/C(=C(/[O-])O)c1ccccc1 | 2.29 ± 0.02 | +0.54 ± 0.02 |
| CC/C=C/c1ccccc1.O=[C-]O | 3.12 ± 0.03 | +2.48 ± 0.03 |
| C=C.CC(C(=O)[O-])c1ccccc1 | 3.52 ± 0.02 | +0.98 ± 0.02 |
| C.[O-]C1=C(c2ccccc2)CCO1 | 3.52 ± 0.03 | +0.91 ± 0.02 |

* * *

Start: N=C(O[SiH3])SBO

| product | barrier (eV) | reaction energy (eV) |
|---|---|---|
| N#CSBO.O[SiH3] | 2.77 ± 0.02 | +0.60 ± 0.02 |
| OBS[C]N[SiH2]O | 3.58 ± 0.02 | +0.44 ± 0.02 |

* * *

Start: O=CCC(CC(=O)O)C(=O)[O-]

| product | barrier (eV) | reaction energy (eV) |
|---|---|---|
| O=C(O)CC(/C=C/[O-])C(=O)O | 0.98 ± 0.02 | +0.95 ± 0.02 |
| O=CCC(/C=C(/[O-])O)C(=O)O | 1.44 ± 0.02 | +1.34 ± 0.02 |
| O=CC/C(CC(=O)O)=C(\[O-])O | 3.05 ± 0.02 | +1.50 ± 0.02 |
| C=COC/C=C(/[O-])OC(=O)O | 3.91 ± 0.02 | +2.48 ± 0.02 |
| O=CCO/C([O-])=C/CC(=O)O | 4.20 ± 0.09 | +1.56 ± 0.02 |

* * *

Start: CC1=CC(S)O1.S=C(Br)C1CO1

| product | barrier (eV) | reaction energy (eV) |
|---|---|---|
| C=C1O[C@H](S)[C@H]1S[C@@H](Br)[C@H]1CO1 | 0.95 ± 0.04 | -0.91 ± 0.04 |
| C[C@]1(S/C(Br)=C2/CO2)C[C@H](S)O1 | 1.42 ± 0.04 | -0.68 ± 0.04 |